Calculated reactions (electronic energies, gas phase; relative to separate molecules; machine-learned potential, ±0.6 kcal/mol)

**CPOC#CO.C[C@]1(P)C[C@@H]1F**

| product | barrier (kcal/mol) |
|---|---|
| CPO/C=C(/O)P[C@@]1(C)C[C@@H]1F | 27.9 |

* * *

**NN=C=C(F)CC#CS**

| product | barrier (kcal/mol) |
|---|---|
| N/N=C\C1(F)CC1=C=S | 36.2 |
| NN=C=C(F)CC=C=S | 45.7 |
| N=N/C=C(\F)CC#CS | 50.0 |